Computed barriers for different R in [R]c1ccc[nH]1 with hydrogen sulfide (addition) (electronic energies, gas phase; relative to separate molecules; lowest routes found; machine-learned potential)

R = trifluoromethoxy: FC(F)(F)Oc1ccc[nH]1.S → FC(F)(F)OC1=CC(S)CN1

R,barrier / kJ/mol,reaction energy / kJ/mol
chloro,181 ± 2,8 ± 2
trifluoromethoxy,188 ± 3,6 ± 3
2-furyl,189 ± 3,17 ± 3
bromo,194 ± 3,9 ± 2
difluoromethyl,201 ± 3,19 ± 3
acetyl,204 ± 3,32 ± 3
cyano,225 ± 9,30 ± 2